Lowest calculated barriers found (gas phase, electronic energies; products apart; closed-shell steps only; from a machine-learned potential)

{
 "reactant": "NC(=O)C1BNO1",
 "reactions_kcal_mol": [
  {
   "product": "NC1=CONBO1",
   "reaction_energy": -18.3,
   "barrier": 20.8,
   "error": 0.5,
   "type": "[1,3] shift of a group"
  },
  {
   "product": "B=N.NC(=O)C=O",
   "reaction_energy": -25.5,
   "barrier": 41.8,
   "error": 2.1,
   "type": "retro-[2+2] cycloaddition"
  },
  {
   "product": "N=C(O)C1BNO1",
   "reaction_energy": 12.4,
   "barrier": 47.2,
   "error": 0.5,
   "type": "[1,3] hydrogen shift"
  }
 ]
}

{
 "reactant": "CCC1(N)CCSNN1",
 "reactions_kcal_mol": [
  {
   "product": "CCC(N)(CCS)N=N",
   "reaction_energy": 3.7,
   "barrier": 40.0,
   "error": 2.1
  },
  {
   "product": "CCC(=N)CCSNN",
   "reaction_energy": 12.2,
   "barrier": 57.5,
   "error": 0.7
  },
  {
   "product": "CCC1=NNSCC1.N",
   "reaction_energy": 7.5,
   "barrier": 62.2,
   "error": 0.7,
   "type": "loss of ammonia"
  },
  {
   "product": "CCC(N)(CC=S)NN",
   "reaction_energy": 8.6,
   "barrier": 65.2,
   "error": 0.6
  }
 ]
}

{
 "reactant": "C[C@@H]1O[C@H]2O[C@H]21",
 "reactions_kcal_mol": [
  {
   "product": "CC1OCC1=O",
   "reaction_energy": -26.5,
   "barrier": 37.3,
   "error": 0.2
  },
  {
   "product": "C/C=C/OC=O",
   "reaction_energy": -42.6,
   "barrier": 41.1,
   "error": 0.3
  },
  {
   "product": "C[C@@H]1O[C@@H]1C=O",
   "reaction_energy": -20.9,
   "barrier": 46.8,
   "error": 0.3
  },
  {
   "product": "CC1CC(=O)O1",
   "reaction_energy": -51.5,
   "barrier": 59.6,
   "error": 2.0
  }
 ]
}

{
 "reactant": "C=CN1CC=CCC1(C)N",
 "reactions_kcal_mol": [
  {
   "product": "C/C=N/C/C=C\\CC(C)=N",
   "reaction_energy": 9.1,
   "barrier": 43.1,
   "error": 0.7
  },
  {
   "product": "C=CCCN(C=C)C(C)=N",
   "reaction_energy": 7.3,
   "barrier": 52.8,
   "error": 0.7
  },
  {
   "product": "C=CNC/C=C\\CC(C)=N",
   "reaction_energy": 14.0,
   "barrier": 63.0,
   "error": 0.7
  },
  {
   "product": "C=CN1CC=CC=C1C.N",
   "reaction_energy": 9.7,
   "barrier": 70.3,
   "error": 0.7,
   "type": "loss of ammonia"
  }
 ]
}

{
 "reactant": "C=C1O[C@@H](N=C=O)[C@@]2(C)C[C@@H]12",
 "reactions_kcal_mol": [
  {
   "product": "C[C@@]12C=NC(=O)CC(=O)[C@@H]1C2",
   "reaction_energy": -2.6,
   "barrier": 44.6,
   "error": 0.8,
   "type": "[3,3] sigmatropic shift"
  },
  {
   "product": "C/C(=C/N=C=O)CC1CC1=O",
   "reaction_energy": 18.9,
   "barrier": 54.8,
   "error": 2.2
  },
  {
   "product": "C=C1CC=C(C)OC1N=C=O",
   "reaction_energy": -7.3,
   "barrier": 66.3,
   "error": 0.8
  },
  {
   "product": "C=C1O[C@H]2NC(=O)C[C@@]23C[C@@H]13",
   "reaction_energy": 6.6,
   "barrier": 109.7,
   "error": 0.8
  }
 ]
}

{
 "reactant": "CS/C(=C\\F)NO",
 "reactions_kcal_mol": [
  {
   "product": "CS/C(CF)=[NH+]/[O-]",
   "reaction_energy": -5.3,
   "barrier": 32.8,
   "error": 0.5,
   "type": "[1,4] hydrogen shift"
  },
  {
   "product": "CS/C(CF)=N\\O",
   "reaction_energy": -14.8,
   "barrier": 46.7,
   "error": 0.5,
   "type": "[1,3] hydrogen shift"
  },
  {
   "product": "CS/C(CF)=[NH+]\\[O-]",
   "reaction_energy": -4.9,
   "barrier": 59.4,
   "error": 0.5,
   "type": "[1,4] hydrogen shift"
  },
  {
   "product": "C[SH+]/C(=C\\F)[N-]O",
   "reaction_energy": 56.6,
   "barrier": 60.3,
   "error": 0.5,
   "type": "[1,3] hydrogen shift"
  },
  {
   "product": "C[C@@]1(NO)S[C@H]1F",
   "reaction_energy": -7.8,
   "barrier": 67.6,
   "error": 2.1
  },
  {
   "product": "CSN/C(O)=C\\F",
   "reaction_energy": -30.2,
   "barrier": 75.8,
   "error": 0.5
  },
  {
   "product": "CON/C(S)=C/F",
   "reaction_energy": 7.2,
   "barrier": 79.6,
   "error": 0.5
  }
 ]
}

{
 "reactant": "CC1=C(C)C(=O)OC1",
 "reactions_kcal_mol": [
  {
   "product": "CC(=C=O)C(C)C=O",
   "reaction_energy": 32.0,
   "barrier": 59.5,
   "error": 0.3
  },
  {
   "product": "CC(=C=O)/C(C)=C\\O",
   "reaction_energy": 36.6,
   "barrier": 79.6,
   "error": 0.4
  },
  {
   "product": "C=C(CO)C(C)=C=O",
   "reaction_energy": 39.0,
   "barrier": 109.8,
   "error": 0.3
  },
  {
   "product": "CC1=C(C)OC1.[C-]#[O+]",
   "reaction_energy": 50.6,
   "barrier": 121.1,
   "error": 0.3,
   "type": "loss of carbon monoxide"
  }
 ]
}

{
 "reactant": "COC[C@@]1(C=S)N[C@H]1N=N",
 "reactions_kcal_mol": [
  {
   "product": "COCC1(C=S)[CH-][NH2+]1.N#N",
   "reaction_energy": -3.7,
   "barrier": 29.9,
   "error": 0.7,
   "type": "loss of nitrogen"
  },
  {
   "product": "COC/C(=C/[S-])NC=[N+]=N",
   "reaction_energy": -7.0,
   "barrier": 36.1,
   "error": 2.1,
   "type": "ring opening"
  },
  {
   "product": "CO/C=C(\\C=S)N/C=N/N",
   "reaction_energy": -25.1,
   "barrier": 55.3,
   "error": 0.7
  }
 ]
}